Calculated reactions, lowest barriers found (gas phase, no zero-point energy; products apart)

CN=C=C(F)OC(C)(C)C

| product | barrier (kJ/mol) | reaction energy (kJ/mol) | kind |
|---|---|---|---|
| C/N=C\C(=O)F.C=C(C)C | 131 ± 3 | -76 ± 3 |  |
| C=N[C]C(F)OC(C)(C)C | 217 ± 3 | 39 ± 3 | [1,4] hydrogen shift |
| C/N=C(\C)[C-](F)[O+]=C(C)C | 299 ± 3 | 103 ± 9 | [1,4] shift of a group |
| C=NC#CF.CC(C)(C)O | 300 ± 3 | 161 ± 3 |  |